Calculated reactions (gas phase, no zero-point energy; products apart; closed-shell steps only)

reactant: O=CC(=C=[CH2:1])C(CO)=[NH:2]
product: O=C/C(C#[CH:1])=C(\CO)[NH2:2]
bonds: broken C1–H3; formed N2–H3
barrier: 38 ± 1 kcal/mol
reaction energy: -7 ± 1 kcal/mol

reactant: N=C(C[OH:3])C(C=O)=[C:2]=[CH2:1]
product: N=C1C[O:3][C:2]([CH3:1])=C1C=O
bonds: broken O3–H4; formed C1–H4, C2–O3
barrier: 54 ± 1 kcal/mol
reaction energy: -36 ± 1 kcal/mol

reactant: C=[C:1]=[C:2](C=O)C(=N)C[OH:3]
product: C=[C:1]1[CH:2](C=O)C(=N)C[O:3]1
bonds: broken O3–H4; formed C1–O3, C2–H4
barrier: 57 ± 1 kcal/mol
reaction energy: -18 ± 1 kcal/mol

reactant: C=[C:1]=C(C=O)[C:2](=N)[CH2:3][OH:4]
product: C=[CH:1]C(C=O)=[C:2]=N.[CH2:3]=[O:4]
bonds: broken C2–C3, O4–H5; formed C1–H5
barrier: 57 ± 2 kcal/mol
reaction energy: 14 ± 1 kcal/mol

* * *

reactant: CN(CN)O[CH:1](C)/N=N\[CH2:2][NH2:3]
product: CN(CN)O/[C:1](C)=N/N=[CH2:2].[NH3:3]
bonds: broken C1–H4, C2–N3; formed N3–H4
barrier: 47 ± 1 kcal/mol
reaction energy: -7 ± 1 kcal/mol

reactant: CC(/N=N\CN)[O:1][N:2](C)[CH2:3]N
product: C/[N:2]=[CH:3]/N.CC(/N=N\CN)[OH:1]
bonds: broken O1–N2, C3–H4; formed O1–H4
barrier: 57 ± 1 kcal/mol
reaction energy: -27 ± 1 kcal/mol

reactant: CC(/N=N\CN)[O:1][N:2](CN)[CH3:3]
product: CC(/N=N\CN)[OH:1].NC[N:2]=[CH2:3]
bonds: broken O1–N2, C3–H4; formed O1–H4
barrier: 58 ± 1 kcal/mol
reaction energy: -15 ± 1 kcal/mol